COCC(=O)Cl with 13 partners: lowest calculated barriers found (gas phase, no zero-point energy; reactants and products apart; closed-shell steps only; ±0.6 kcal/mol)

- methanethiol → COCC(=O)SC.Cl (barrier 24 kcal/mol, reaction energy -8 kcal/mol)
- ethanol → CCOC(=O)COC.Cl (barrier 16 kcal/mol, reaction energy -12 kcal/mol)
- phosphaethene → CO/C=C(\Cl)OPC (barrier 27 kcal/mol, reaction energy -15 kcal/mol)
- trimethylamine → CCl.COCC(=O)N(C)C (barrier 57 kcal/mol, reaction energy -12 kcal/mol)
- aniline → COCC(=O)[C@@H]1C=CC=C[C@]1(N)Cl (barrier 28 kcal/mol, reaction energy +16 kcal/mol)
- furan → COC[C@@]1(Cl)O[C@H]2C=C[C@@H]1O2 (barrier 29 kcal/mol, reaction energy +12 kcal/mol)
- acetic acid → COCC(O)(Cl)OC(C)=O (barrier 14 kcal/mol, reaction energy -2 kcal/mol)
- hydrogen chloride → COCC(O)(Cl)Cl (barrier 36 kcal/mol, reaction energy +1 kcal/mol)
- borane → COC/C=[O+]\[BH2-]Cl (barrier 6 kcal/mol, reaction energy -41 kcal/mol)
- hydroxylamine → COCC([O-])(Cl)[NH2+]O (barrier 0 kcal/mol, reaction energy -1 kcal/mol)
- cyclopentadiene → CO/C=C(\Cl)OC1C=CCC1 (barrier 39 kcal/mol, reaction energy +7 kcal/mol)
- methylborane → CBOC(Cl)COC (barrier 7 kcal/mol, reaction energy -50 kcal/mol)
- phenol → COC[C@@](O)(Cl)[C@H]1C=CC=CC1=O (barrier 27 kcal/mol, reaction energy +8 kcal/mol)